Calculated barriers (gas phase, no zero-point energy)

reaction, barrier (kcal/mol)
C[C@@H]1[C@H](O)P1CO -> CC(C=O)PCO | 40.6 ± 0.5
C[C@@H]1[C@H](O)P1CO -> C/C(=C\O)PCO | 45.7 ± 0.5
C[C@@H]1[C@H](O)P1CO -> CC(CO)/P=C/O | 51.9 ± 0.6
CC(=S)C(C)=C=NN -> C/C(C#N)=C(\C)SN | 31.5 ± 2.1
CC(=S)C(C)=C=NN -> C=C(/C=N/N)C(C)=S | 68.2 ± 0.6
CC[C@@H](O)[C@H](S)OCCF -> CCC(O)C=S.OCCF | 40.8 ± 0.7
CC[C@@H](O)[C@H](S)OCCF -> CC/C(O)=C\OCCF.S | 66.8 ± 0.7
CC[C@@H](O)[C@H](S)OCCF -> C=CO[C@@H](S)[C@H](O)CC.F | 69.4 ± 0.7
CC[C@@H](O)[C@H](S)OCCF -> CC/C=C(/S)OCCF.O | 74.8 ± 0.7
CC[C@@H](O)[C@H](S)OCCF -> C/C=C/C(S)OCCF.O | 75.2 ± 0.7
CC[C@@H](O)[C@H](S)OCCF -> CCCO.FCCOC=S | 76.0 ± 0.7
CC[C@@H](O)[C@H](S)OCCF -> C=CF.CC[C@@H](O)[C@@H](O)S | 77.0 ± 0.7
CC[C@@H](O)[C@H](S)OCCF -> CCC=O.FCCOCS | 93.6 ± 0.7
C=C1OC(C)N(C)N1C -> C=CN(C)N(C)C(C)=O | 44.9 ± 0.7
C=C1OC(C)N(C)N1C -> C=NC(C)O/C(C)=N/C | 49.2 ± 0.7
C=C1OC(C)N(C)N1C -> C=NC(C)O/C(C)=N\C | 53.0 ± 2.1
C=C1OC(C)N(C)N1C -> C/C=N/C.CN1CC1=O | 55.9 ± 2.1
C=C1OC(C)N(C)N1C -> C=NC(=C)OC(C)NC | 70.4 ± 0.6
C=C1OC(C)N(C)N1C -> C=COC(=C)N(C)NC | 72.2 ± 0.6